Calculated relative energies of isomers, kcal/mol (electronic energies, gas phase; best shapes found; ±0.5 kcal/mol)

| isomer | energy |
|---|---|
| C/C=N\C(=O)OC | 0.0 |
| COCCN=C=O | 6.0 |
| COC1=NCCO1 | 7.8 |
| C=NCC(=O)OC | 10.3 |
| COC(=O)N1CC1 | 16.1 |
| CO[C@]1(O)[C@H]2CN21 | 56.0 |

| isomer | energy |
|---|---|
| CC(C=O)/N=C/F | 0.0 |
| O/C=C\C/N=C\F | 7.7 |
| O/C=C/C/N=C\F | 8.4 |
| O/C=C/C/N=C/F | 9.1 |
| C=NCC(F)C=O | 10.0 |
| C=NC(C=O)CF | 10.7 |
| O=CC1CN1CF | 17.6 |
| C=[N+](/C=C/[O-])CF | 35.8 |
| O/C=C1\CN1CF | 39.4 |

| isomer | energy |
|---|---|
| C=C(C)C(C)N=C=O | 0.0 |
| C=C(C)CCN=C=O | 0.7 |
| C=C(C)/C=C/N=C\O | 18.3 |
| C=C(C)C1CN1C=O | 28.9 |
| C=C(C)[CH-][N+](=C)C=O | 50.4 |

| isomer | energy |
|---|---|
| CC(=O)C1CN1c1ccncc1 | 0.0 |
| C=C(/N=C1/C=CN=CC1)C(C)=O | 10.7 |
| CC(=O)/C=C\N=C1\C=CN=CC1 | 10.8 |
| C=C1O[C@]2(C=CN=CC2)N2C[C@H]12 | 30.3 |

| isomer | energy |
|---|---|
| C/C(O)=N\C(=O)F | 0.0 |
| OC1(F)N=CCO1 | 17.8 |
| O=C(F)/N=C\CO | 21.9 |
| OC1COC(F)=N1 | 22.6 |
| N=C(F)OCC=O | 29.2 |
| CO/C(F)=N\C=O | 30.1 |

| isomer | energy |
|---|---|
| CCC1NCC(=S)N1C | 0.0 |
| C/C=C/N(C)C(=S)CN | 17.2 |
| C=C[CH-]/[N+](C)=C(\S)CN | 62.6 |
| C/C=C/[NH+](C)C1([S-])CN1 | 64.5 |